Lowest calculated barriers found (electronic energies, gas phase; from a machine-learned potential)

C#CCCC(=O)C=[N+]=[N-]
1. O=C1CCC2=CN=NC12; ΔE = -27.6 ± 0.6 kcal/mol; barrier 30.6 ± 0.6 kcal/mol
2. O=C1C=NN2C=C2CC1; ΔE = 29.7 ± 0.6 kcal/mol; barrier 57.3 ± 2.1 kcal/mol
3. C#CCC1NN=CC1=O; ΔE = -8.8 ± 0.6 kcal/mol; barrier 58.1 ± 0.7 kcal/mol
4. C#CC1CC(=O)C=NN1; ΔE = -7.2 ± 0.6 kcal/mol; barrier 61.4 ± 0.6 kcal/mol
5. C#CCC/N=N\C=C=O; ΔE = 26.8 ± 0.6 kcal/mol; barrier 70.4 ± 0.7 kcal/mol